Computed activation energies (gas phase, no zero-point energy; relative to separate molecules; machine-learned potential, ±0.6 kcal/mol)

reactant: OC1(O)CC2CC2=N1
product: [C-]#[N+]C(O)(O)CC=C
barrier: 13.2 kcal/mol

reactant: OC1(O)CC2CC2=N1
product: O.O=C1CC2CC2=N1
barrier: 44.3 kcal/mol

reactant: OC1(O)CC2CC2=N1
product: N=C1CC1CC(=O)O
barrier: 45.4 kcal/mol

reactant: BO.C#CC1CS1
product: C=C(BO)C1CS1
barrier: 14.6 kcal/mol

reactant: BO.C#CC1CS1
product: C#CC=C.OBS
barrier: 21.5 kcal/mol

reactant: BO.C#CC1CS1
product: C#CC(C)SBO
barrier: 41.5 kcal/mol

reactant: FC(F)(F)C1CS1.N
product: NC(CS)C(F)(F)F
barrier: 54.5 kcal/mol

reactant: CC#CC1CS1.O=[O+][O-]
product: CC1=C(C2CS2)OOO1
barrier: 6.4 kcal/mol

reactant: CC(F)(C=C=N)ON
product: CC1(F)C=C([NH-])[NH2+]O1
barrier: 19.9 kcal/mol

reactant: CC(F)(C=C=N)ON
product: C/C(F)=C\C#N.NO
barrier: 52.6 kcal/mol

reactant: CC(F)(C=C=N)ON
product: CC(F)(CC#N)ON
barrier: 66.5 kcal/mol

reactant: OC1CS1.c1c[nH]cn1
product: O=CCS.c1c[nH]cn1
barrier: 47.2 kcal/mol

reactant: OC1CS1.c1c[nH]cn1
product: C1=NC[C@@H](O[C@@H]2CS2)N1
barrier: 50.1 kcal/mol